Addition: 6 computed examples (gas phase, no zero-point energy; relative to separate molecules; closed-shell steps only; ±0.7 kcal/mol)

reaction energy, barrier in kcal/mol
C=P.CC(C)CC(=O)F | CPO/C(F)=C/C(C)C | -8.9 | 30.4
C=COC.O=C(F)CCF | COC(C)O/C(F)=C\CF | 3.3 | 37.1
CS(=O)(=O)CC(=O)F.[SiH4] | CS(=O)(=O)CC(F)O[SiH3] | -34.7 | 38.1
F.O=C(F)C[N+](=O)[O-] | O=[N+]([O-])CC(O)(F)F | -7.5 | 38.5
CP1CC=CN1.N=C1CCN1O | CP1CC(ON2CCC2=N)CN1 | -15.0 | 46.7
C=CC(=C)C.O=C(F)CO | C=CC(C)COCC(=O)F | -7.6 | 61.3